Computed reactions, easiest found (electronic energies, gas phase; relative to separate molecules; products apart, ions in contact; closed-shell steps only)

reaction, barrier, reaction energy (kcal/mol)
C/C(=C\S)CC(C)C(C)C>>CC(C)[C@@H](C)C[C@@H](C)C=S,50 ± 1,3 ± 1
C/C(=C\S)CC(C)C(C)C>>C.CC(/C=C/C(C)C)=C\S,96 ± 2,15 ± 1
C/C(=C\S)CC(C)C(C)C>>C/C(S)=C\CC(C)C(C)C,115 ± 1,1 ± 1
N#COC1(S)CCN1>>N=C=O.SC1=NCC1,4 ± 1,-12 ± 1
CCC(Br)(C=O)CC>>Br.C/C=C(/C=O)CC,51 ± 1,15 ± 1
CCC(Br)(C=O)CC>>CCC1(CC)OC1Br,52 ± 1,19 ± 1
CCC(Br)(C=O)CC>>Br.CCC(=C=O)CC,66 ± 2,22 ± 1
CCC(Br)(C=O)CC>>CCC(C)(C=O)CBr,66 ± 1,0 ± 1
CCC(Br)(C=O)CC>>C/C=C(/Br)CC.C=O,74 ± 1,31 ± 1
CC#CC(C)=C=NC>>CC#CC(C)(C)C#N,49 ± 2,-28 ± 1
CC#CC(C)=C=NC>>C=N/C=C(\C)C#CC,74 ± 1,-10 ± 1
CCC1=[O+][C-](Br)O1>>CC[C]OC(=O)Br,13 ± 1,2 ± 1
CCC#CCC(=O)Cl>>CCC#CC=C=O.Cl,48 ± 1,25 ± 1
CCC#CCC(=O)Cl>>CCc1ccc(Cl)o1,69 ± 1,-20 ± 1
CCC#CCC(=O)Cl>>C=C=C(CC)C(=O)Cl,72 ± 1,-3 ± 1
CCC#CCC(=O)Cl>>CCC#C/C=C(\O)Cl,76 ± 1,12 ± 1
CCC#CCC(=O)Cl>>CCC1=C=CC(Cl)O1,80 ± 1,47 ± 1
CCC#CCC(=O)Cl>>CCC#CCCl.[C-]#[O+],82 ± 1,12 ± 1
C=C[C@@H](C)C1=NC[C@@]1(C)Cl>>C=CC(C)/C(N=C)=C(/C)Cl,37 ± 1,2 ± 1
C=C[C@@H](C)C1=NC[C@@]1(C)Cl>>C[C@@H]1[C@@H](C)C12N=C[C@@]2(C)Cl,64 ± 1,8 ± 1
C=C[C@@H](C)C1=NC[C@@]1(C)Cl>>C=C/C(C)=C1/NCC1(C)Cl,74 ± 1,-2 ± 1
CC[C@@H](C)[C@@H](C)[C@@]1(SC)NS1>>CC[C@@H](C)[C@@H](C)/C(S[NH-])=[S+]/C,45 ± 1,8 ± 1
CC[C@@H](C)[C@@H](C)[C@@]1(SC)NS1>>CCC(C)C(C)C(=S)[NH+](C)[S-],69 ± 1,9 ± 1
CC[C@@H](C)[C@@H](C)[C@@]1(SC)NS1>>C=S.CC[C@@H](C)[C@@H](C)[C@H]1NS1,97 ± 1,26 ± 1
CC[C@@H](C)[C@@H](C)[C@@]1(SC)NS1>>CCC(C)CC.CSC1=NS1,101 ± 1,24 ± 1
CS/C=C1/CO1.S=C=C1NCO1>>C/[S+]=C/C1(/C([S-])=C2\NCO2)CO1,1 ± 2,-25 ± 2
CS/C=C1/CO1.S=C=C1NCO1>>C/[S+]=C\C1(/C([S-])=C2\NCO2)CO1,1 ± 2,-25 ± 2
CS/C=C1/CO1.S=C=C1NCO1>>C/[S+]=C/C1=CO1.[S-]/C=C1/NCO1,36 ± 2,21 ± 2
COC1COC/C1=N/[SiH2]C>>C=O.C[SiH2]NC1=CCOC1,55 ± 1,9 ± 1
COC1COC/C1=N/[SiH2]C>>COC(C)/C(C=O)=N\[SiH2]C,83 ± 2,-5 ± 1
COC1COC/C1=N/[SiH2]C>>C=C(N[SiH2]C)C(C=O)OC,87 ± 2,-4 ± 1
C=C(ON)/C(C)=C/N>>C/C(C=[NH2+])=C(\C)O[NH-],41 ± 1,24 ± 1
C=C(ON)/C(C)=C/N>>C=C=C(C)CN.N=O,68 ± 1,47 ± 1
C=C(ON)/C(C)=C/N>>C/C(C=N)=C(\C)ON,83 ± 1,-1 ± 1
C=C(ON)/C(C)=C/N>>C/C(C=N)=C(/C)ON,83 ± 1,-2 ± 1
CC1=CCC(C)=C1OCN>>C=N.CC1=CCC(C)C1=O,33 ± 1,4 ± 1
CC1=CCC(C)=C1OCN>>C=C1CCC(C)=C1OCN,78 ± 1,1 ± 1